[1,2] shift of a group: 6 computed examples (gas phase, electronic energies; closed-shell steps only; machine-learned potential)

(barrier, reaction energy; kcal/mol)
CC1(O)CCOCS1 → C[C-]1CCOC[S+]1O: 80 ± 1, 46 ± 1
C=C1NC(C)C1=S → C=C1[C]SC(C)N1: 54 ± 2, 21 ± 1
OBC1(Cl)CCN=N1 → OB[N+]1=C(Cl)CC[N-]1: 30 ± 1, 6 ± 1
CC1CP(C)CO1 → C=P1(C)CC(C)O1: 74 ± 1, 12 ± 1
CC1SCCN(C)S1 → C[CH-][S+]1SCCN1C: 60 ± 2, 38 ± 1
CCC(C)([SiH3])SNC → CCC(C)([SiH3])[NH+](C)[S-]: 67 ± 1, 15 ± 1